Ring closure (ring of 4), calculated (gas phase, no zero-point energy)

barrier, reaction energy in kJ/mol
C=C(Br)C1=C=NCO1 → BrC1=C2OCN=C2C1: 51 ± 9, -125 ± 9
CC(=O)/[O+]=C/C1CC1 → CC1=[O+]C(C2CC2)O1: 86 ± 1, +49 ± 1
N#Cc1ccc(CC(=N)[O-])cc1 → N#C[C-]1C=CC2(C=C1)CC(=O)N2: 102 ± 4, +95 ± 4
C=C(N=O)C(N)C(C)C → CC(C)C(N)C1=NOC1: 158 ± 3, -6 ± 3
C=C(C)/N=C/C → CC1=NC(C)C1: 159 ± 2, +13 ± 2
C=C(O)/C(Cl)=C\P → OC1=C(Cl)C(P)C1: 167 ± 2, +19 ± 2